Easiest reactions found, calculated (gas phase, no zero-point energy; products apart; from a machine-learned potential, ±0.03 eV)

CO[C@H](C)[C@@H](C)C(=N)O

| product | barrier (eV) | reaction energy (eV) | kind |
|---|---|---|---|
| CO[C@H](C)[C@@H](C)C(N)=O | 1.47 | -0.52 | [1,3] hydrogen shift |
| CO[C@H](C)[C@@H](C)C#N.O | 2.86 | 0.39 | loss of water |
| C=CC(C)C(=N)O.CO | 3.01 | 0.85 | loss of methanol |